Isomers, calculated energies in kcal/mol (gas phase, no zero-point energy; best shapes found; ±0.6 kcal/mol)

isomer,energy
C=C[C@H](C)[C@H](C)[SiH2]F,0.0
C[C@H]1CC[SiH2][C@@]1(C)F,26.7
C=C[C@H](C)[C@](C)(F)[SiH3],51.7

---

isomer,energy
O=C1C(O)=NCC1(O)Br,0.0
O=C1C=N[C@](O)(Br)[C@@H]1O,10.9
O=C1[C@H](O)C=N[C@]1(O)Br,15.3
O=C1[C@@H]2O[C@@H]2N[C@]1(O)Br,24.4

---

isomer,energy
NC(=S)CCO,0.0
N=C(S)CCO,10.0
N/C(S)=C\CO,18.2
NC1(S)CCO1,23.5

---

isomer,energy
C=C1CCC2CN=C2C1,0.0
C=C(C)CC1=NCC1=C,15.6
C=C1C=NC12CC2(C)C,25.4
C#CC/N=C/CC(=C)C,28.7
C=C=C(CC(=C)C)N=C,29.2